Substitution at oxygen, calculated reaction energy and barrier (electronic energies, gas phase; reactants and products apart; closed-shell steps only)

(reaction energy, barrier; eV)
C=[N+](C)[O-].COCOCS → C=NC.COCOC[SH]=O: -0.21 ± 0.03, 2.31 ± 0.03
C#[N+][O-].COCOCC(C)=O → C#N.COC[O+]([O-])CC(C)=O: 2.15 ± 0.03, 2.80 ± 0.03
C#[N+][O-].COCOCC#N → C#N.COC[O+]([O-])CC#N: 2.22 ± 0.03, 2.92 ± 0.03
C=[N+](C)[O-].COCOCC#N → C=NC.COC[O+]([O-])CC#N: 3.04 ± 0.03, 3.21 ± 0.03
C#[N+][O-].COCOCSC → C#N.CSCOC[O+](C)[O-]: 2.09 ± 0.03, 4.19 ± 0.09
COCOCS(C)=O.S → COCOCSC.O=[SH2]: 0.73 ± 0.03, 4.31 ± 0.03